Lowest calculated barriers found (gas phase, no zero-point energy; products apart; closed-shell steps only)

reactant: C#CCc1cc(S(C)=O)on1
product: C#CC1N/C1=C\C(=O)S(C)=O
reaction energy: +11.4 ± 0.8 kcal/mol
barrier: 62.6 ± 0.8 kcal/mol

reactant: C#CCc1cc(S(C)=O)on1
product: C#CCC(=O)C1[N-]O/C1=[S+]/C
reaction energy: +51.5 ± 0.8 kcal/mol
barrier: 113.9 ± 0.8 kcal/mol

reactant: C#CCc1cc(S(C)=O)on1
product: C#CCC1(N=O)C=[C-][S+](C)O1
reaction energy: +71.8 ± 0.8 kcal/mol
barrier: 117.5 ± 0.8 kcal/mol

reactant: CN(C)C1(C)NCC(=O)C1=O
product: C=NC.CC1=C(O)C(=O)CN1
reaction energy: +7.3 ± 0.8 kcal/mol
barrier: 46.9 ± 0.8 kcal/mol

reactant: CN(C)C1(C)NCC(=O)C1=O
product: CC12NCC3(O)C1([O-])C[N+]32C
reaction energy: +51.1 ± 0.8 kcal/mol
barrier: 69.4 ± 0.8 kcal/mol

reactant: CN(C)C1(C)NCC(=O)C1=O
product: C=NC(C)(C(=O)C=O)N(C)C
reaction energy: +20.5 ± 0.8 kcal/mol
barrier: 73.4 ± 0.8 kcal/mol

reactant: CN(C)C1(C)NCC(=O)C1=O
product: C=NC(C)(C(O)=C=O)N(C)C
reaction energy: +33.3 ± 0.8 kcal/mol
barrier: 76.7 ± 2.1 kcal/mol

reactant: CN(C)C1(C)NCC(=O)C1=O
product: CN(C)[C@]1(C)N2CC(=O)[C@@]21O
reaction energy: +28.6 ± 0.8 kcal/mol
barrier: 77.7 ± 0.8 kcal/mol

reactant: CN(C)C1(C)NCC(=O)C1=O
product: CN(C)[C@]1(C)C(=O)[C@]2(O)CN12
reaction energy: +28.7 ± 0.8 kcal/mol
barrier: 78.9 ± 0.8 kcal/mol